Calculated reactions (electronic energies, gas phase; relative to the pair in contact; from a machine-learned potential, ±3 kJ/mol)

{
 "reactant": "C=CC(N)=O.C=[N+]([O-])[O-]",
 "reactions_kj_mol": [
  {
   "product": "C=C=C(N)[O-].C[N+](=O)[O-]",
   "barrier": 169,
   "type": "hydrogen transfer between molecules"
  },
  {
   "product": "C=CC(=O)NO.C=N[O-]",
   "barrier": 265
  }
 ]
}